[1,5] hydrogen shift, calculated (gas phase, no zero-point energy; closed-shell steps only)

(barrier, reaction energy; kcal/mol)
CC(=S)C(=O)C#CCO | CC(=S)C(O)=C=C=CO | 60.0 ± 0.6 | 0.6 ± 0.6
CC1=NN=CSC1 | CC1=CSCN=N1 | 57.1 ± 0.5 | 9.0 ± 0.5
O=CC=C1COC1 | O/C=C\C1=COC1 | 34.9 ± 0.3 | 6.8 ± 0.3
C=C1/C(=C(/C)OC)C1N | C=C(OC)C1=C(C)C1N | 60.3 ± 0.7 | 0.6 ± 0.6
FCc1ccc([SiH3])cc1 | FC=C1C=CC([SiH3])C=C1 | 95.0 ± 0.6 | 25.2 ± 0.7
C/C(Cl)=C(\P)C=C1NN1 | CC(Cl)/C(P)=C/C1=NN1 | 72.3 ± 0.7 | 1.3 ± 0.6